Easiest reactions found, calculated (electronic energies, gas phase; products apart, ions in contact; closed-shell steps only)

CC/C(CCN)=C(\O)Cl
→ CCC(=C=O)CCN.Cl: ΔE = +0.53 ± 0.03 eV; barrier 1.96 ± 0.03 eV
→ C=C(CC)C(O)Cl.C=N: ΔE = +1.02 ± 0.03 eV; barrier 2.42 ± 0.03 eV
→ CCC(CCN)C(=O)Cl: ΔE = -0.78 ± 0.03 eV; barrier 2.69 ± 0.03 eV
→ C.C=C(CCN)C(=O)Cl: ΔE = +0.08 ± 0.03 eV; barrier 2.73 ± 0.03 eV
→ C=C/C(CC)=C(/O)Cl.N: ΔE = +0.49 ± 0.03 eV; barrier 2.94 ± 0.03 eV
→ CCC1([C]O)CC[NH2+]1.[Cl-]: ΔE = +2.46 ± 0.03 eV; barrier 2.95 ± 0.03 eV
→ C=N.CC/C(C)=C(\O)Cl: ΔE = +0.95 ± 0.03 eV; barrier 4.46 ± 0.03 eV
CC(O)B(N)C1=CC1
→ C=CB(N)C1=CC1.O: ΔE = +0.53 ± 0.02 eV; barrier 3.04 ± 0.02 eV
→ C[C@@H]1O[C@H]2C[C@@H]2B1N: ΔE = +1.01 ± 0.02 eV; barrier 3.36 ± 0.03 eV
CN(O)C1=C[NH+]([BH2-]C(=O)Cl)O1
→ CN(O)C(=O)/C=[NH+]/[BH2-]C(=O)Cl: ΔE = -3.31 ± 0.03 eV; barrier 0.66 ± 0.04 eV
→ C=NC1=C[NH+]([BH2-]C(=O)Cl)O1.O: ΔE = -0.96 ± 0.03 eV; barrier 3.02 ± 0.03 eV
CC(C=S)CP(C)C
→ CC1C=P(C)(C)SC1: ΔE = +0.14 ± 0.02 eV; barrier 2.45 ± 0.02 eV
→ CC1CSCP(C)C1: ΔE = -0.78 ± 0.02 eV; barrier 2.51 ± 0.09 eV
→ C/C(=C\S)CP(C)C: ΔE = -0.11 ± 0.02 eV; barrier 2.69 ± 0.02 eV
→ C/C=C\P(C)C.C=S: ΔE = +1.26 ± 0.02 eV; barrier 2.76 ± 0.09 eV
→ C[C@@H]1[C@H](S)[C@H]1P(C)C: ΔE = +0.23 ± 0.02 eV; barrier 2.83 ± 0.09 eV
→ C=CCP(C)C.C=S: ΔE = +1.27 ± 0.02 eV; barrier 2.90 ± 0.09 eV
→ CCCP(C)CC=S: ΔE = +0.01 ± 0.02 eV; barrier 3.86 ± 0.03 eV
C=C1CC(SC#N)CN1
→ C=C1CC(N=C=S)CN1: ΔE = -0.16 ± 0.03 eV; barrier 2.96 ± 0.03 eV
→ CC1=[NH+][CH-]C(SC#N)C1: ΔE = +1.13 ± 0.03 eV; barrier 3.36 ± 0.03 eV
→ C=C(CC(C)=N)SC#N: ΔE = +0.33 ± 0.03 eV; barrier 3.37 ± 0.09 eV
→ C=C1C=CCN1.N=C=S: ΔE = +0.57 ± 0.03 eV; barrier 4.58 ± 0.09 eV
CC(=S)N1ON1C
→ CC(=S)/N=[N+](/C)[O-]: ΔE = -2.01 ± 0.02 eV; barrier 0.95 ± 0.09 eV
→ C=NO/N=C(/C)S: ΔE = -1.40 ± 0.02 eV; barrier 1.12 ± 0.03 eV
→ C=C(S)N1ON1C: ΔE = +0.25 ± 0.02 eV; barrier 2.66 ± 0.02 eV
CN/C(C)=C(/C)C(F)=C=C=N
→ C/N=C(C)/C(C)=C(/F)C=C=N: ΔE = -0.42 ± 0.04 eV; barrier 0.33 ± 0.03 eV
→ CC(=N)/C(C)=C(/F)C(C)=C=N: ΔE = -0.73 ± 0.03 eV; barrier 2.83 ± 0.04 eV
O=C1O[C@@H]2NC[C@@]1(F)N2
→ O=C([O-])C1(F)CNC=[NH+]1: ΔE = +0.23 ± 0.03 eV; barrier 0.54 ± 0.03 eV
→ NCC1(F)N=COC1=O: ΔE = -0.19 ± 0.03 eV; barrier 2.56 ± 0.03 eV